Calculated reaction energies (gas phase, no zero-point energy; products apart; ±2 kJ/mol)

product, reaction energy (kJ/mol)

From N/C(Br)=C/C[SiH3]
Br.N=C=CC[SiH3]	104  (loss of hydrogen bromide)
N[C@H](Br)[C@H]1C[SiH2]1	30
N=C(Br)CC[SiH3]	-22  ([1,3] hydrogen shift)
N=C(Br)/C=C/[SiH3].[H][H]	113  (loss of hydrogen)

---

From CC(=N)C(C)C#N
CC#N.CC=C=N	132
C/C(N)=C(\C)C#N	-18  ([1,3] hydrogen shift)
C/C(N)=C(/C)C#N	-20  ([1,3] hydrogen shift)
Cc1cn[nH]c1C	-12
C=C=N.CC=C=N	248
C=CC#N.CC=N	118
CC#N.CCC#N	17
C.CC(C#N)C#N	45  (loss of methane)